Addition: 10 computed examples (electronic energies, gas phase; relative to separate molecules; closed-shell steps only; machine-learned potential)

barrier, reaction energy in kcal/mol
CC1=CON1.N=N/C=N/O → C=C1NOC1N(N)/C=N/O: 30.7 ± 0.7, -24.9 ± 0.7
CC(N)=C=O.N=CC=C=C=S → C/C(N)=C([O-])\C(C#[S+])=C/C=N: 18.1 ± 2.1, -20.9 ± 2.1
C=CNC(=C)Br.N=CCOCO → C=CNC(C)(Br)OCOCC=N: 40.2 ± 0.9, -21.0 ± 0.8
C#CCC1CN1.NC(=O)CCS → C=C(CC1CN1)OC(=N)CCS: 36.5 ± 0.8, -13.7 ± 0.8
CC(C)=NC=S.N=C(S)NCN → CC(C)=NCS/N=C(/S)NCN: 57.4 ± 0.8, 1.1 ± 0.8
CC1C(N)=C1P.NC=C=C=C=O → CC1C(N)=C1PC(=C=CN)C=O: 23.8 ± 2.2, -41.0 ± 0.8
BrC1=NCCC1.COC=C1CC1 → COC(C1CC1)N1CCC=C1Br: 32.4 ± 0.8, -23.4 ± 0.8
COC(=O)Br.O=C=C(O)C=O → COC(O)(Br)C(=O)C(=O)C=O: 37.0 ± 0.8, -4.7 ± 0.8
C/C(=C\S)CN.O=C=C1CPN1 → C=C(CN)C(S)O/C=C1\CPN1: 34.2 ± 0.9, -14.1 ± 0.8
C/N=C(/C)C=O.S=C1NNO1 → C=N[C@](C)(C=O)S[C@@H]1NNO1: 39.1 ± 0.8, 4.1 ± 0.8